Computed reactions, easiest found (electronic energies, gas phase; reactants and products apart; closed-shell steps only)

C=C1CC1(C)Cl.C=C=C=CN=C
- C=C=C1C=NC[C@@]2(C1)C[C@]2(C)Cl: reaction energy -70 ± 1 kcal/mol, barrier 18 ± 1 kcal/mol  ([4+2] cycloaddition)
- C=C=C/C=N\C[C@@H]1C(=C)[C@@]1(C)Cl: reaction energy -34 ± 1 kcal/mol, barrier 43 ± 1 kcal/mol  (addition)

C=C1OC1N.O=C(O)C1CO1
- N=CC(=O)CC(CO)C(=O)O: reaction energy -69 ± 1 kcal/mol, barrier 32 ± 1 kcal/mol

C[C@@H]1CCN(C)[C@](C)(O)[C@@H]1C
- C.C[C@@H]1CCN(C)C(=O)[C@@H]1C: reaction energy -7 ± 1 kcal/mol, barrier 69 ± 1 kcal/mol  (loss of methane)

COP/C(C#N)=N/CONS
- CO/P=C(\C#N)NCONS: reaction energy -4 ± 1 kcal/mol, barrier 42 ± 1 kcal/mol  ([1,3] hydrogen shift)
- COP/C(C#N)=N/CO.N=S: reaction energy +1 ± 2 kcal/mol, barrier 43 ± 1 kcal/mol
- COPC(C#N)N1CONS1: reaction energy -2 ± 1 kcal/mol, barrier 52 ± 2 kcal/mol
- COPC(=C=N)/N=C/ONS: reaction energy +12 ± 1 kcal/mol, barrier 59 ± 1 kcal/mol  ([1,5] hydrogen shift)
- COPC(=C=N)/N=C\ONS: reaction energy +18 ± 1 kcal/mol, barrier 63 ± 1 kcal/mol  ([1,5] hydrogen shift)

CCC(C)NCC=O
- CC[C@@H](C)N1C[C@H]1O: reaction energy +15 ± 1 kcal/mol, barrier 59 ± 1 kcal/mol
- C/C=C/C.NCC=O: reaction energy +17 ± 1 kcal/mol, barrier 78 ± 1 kcal/mol

CCC1=CC[SiH](SC)C=C1Cl
- CCC1=C(Cl)C[SiH](SC)C=C1: reaction energy +1 ± 1 kcal/mol, barrier 42 ± 1 kcal/mol  ([1,5] hydrogen shift)
- CCC1=C(Cl)C=[Si](SC)CC1: reaction energy +22 ± 1 kcal/mol, barrier 44 ± 1 kcal/mol  ([1,5] hydrogen shift)
- CCC1=C(Cl)C[Si@@]2(SC)C[C@@H]12: reaction energy +17 ± 1 kcal/mol, barrier 58 ± 1 kcal/mol
- C=S.CCC1=CC[SiH2]C=C1Cl: reaction energy +53 ± 1 kcal/mol, barrier 80 ± 1 kcal/mol
- CC[C@@]12C=C[Si@@H](SC)[C@@H]1[C@H]2Cl: reaction energy +12 ± 1 kcal/mol, barrier 80 ± 1 kcal/mol